Computed reactions, easiest found (gas phase, electronic energies; products apart; closed-shell steps only; from a machine-learned potential)

product, barrier, reaction energy (kcal/mol)

**C[C@]1(F)[C@H](S)CCC2=N[C@H]1C2**
C=C1CC[C@@H](S)[C@](C)(F)C=N1	27.3 ± 0.8	-21.5 ± 0.8
C=C[C@@](C)(F)[C@H](S)CCC#N	43.0 ± 2.1	-28.0 ± 0.8
C=C1[C@H](S)CCC2=N[C@H]1C2.F	55.1 ± 0.8	20.7 ± 0.8

**CCC(CCBr)C(C)C**
Br.C=CC(CC)C(C)C	58.5 ± 0.6	19.7 ± 0.7
Br.CCC1(C(C)C)CC1	80.9 ± 2.1	24.7 ± 0.7
C/C=C/C(C)C.CCBr	110.8 ± 0.6	19.4 ± 0.6
C=CC.CCCCCBr	112.0 ± 0.6	22.4 ± 0.6